Easiest reactions found, calculated (electronic energies, gas phase; reactants and products apart; closed-shell steps only; machine-learned potential)

reactant: C#CN(CC=C)CCC
product: CCCN1[C][C@H]2C[C@H]2C1
reaction energy: -27 ± 3 kJ/mol
barrier: 122 ± 3 kJ/mol

reactant: C#CN(CC=C)CCC
product: C#C/N=C\CC.C=CC
reaction energy: 48 ± 3 kJ/mol
barrier: 213 ± 3 kJ/mol

reactant: C#CN(CC=C)CCC
product: C=C=C.C=C=NCCC
reaction energy: 59 ± 3 kJ/mol
barrier: 248 ± 3 kJ/mol

reactant: C#CN(CC=C)CCC
product: C=[C-]/[N+](=C\C=C)CCC
reaction energy: 69 ± 3 kJ/mol
barrier: 254 ± 3 kJ/mol

reactant: C#CN(CC=C)CCC
product: CCCCC1C=C=NC1
reaction energy: 82 ± 9 kJ/mol
barrier: 442 ± 9 kJ/mol

reactant: FC1=NCC1.NNc1ncc(Br)o1
product: NN[C@]12N=C[C@](Br)(O1)N1CC[C@]12F
reaction energy: -22 ± 4 kJ/mol
barrier: 131 ± 4 kJ/mol

reactant: FC1=NCC1.NNc1ncc(Br)o1
product: NNC1=N[C@H](N2CC=C2F)[C@@H](Br)O1
reaction energy: -27 ± 4 kJ/mol
barrier: 181 ± 4 kJ/mol

reactant: FC1=NCC1.NNc1ncc(Br)o1
product: NNC1=N[C@H]([C@@]2(F)CC=N2)[C@@H](Br)O1
reaction energy: -86 ± 4 kJ/mol
barrier: 186 ± 4 kJ/mol

reactant: FC1=NCC1.NNc1ncc(Br)o1
product: N/N=c1\oc(Br)cn1N1CCC1F
reaction energy: 60 ± 4 kJ/mol
barrier: 217 ± 4 kJ/mol

reactant: FC1=NCC1.NNc1ncc(Br)o1
product: FC1(NNc2ncc(Br)o2)CCN1
reaction energy: -76 ± 4 kJ/mol
barrier: 218 ± 4 kJ/mol

reactant: C#CC(=C)C#N.FC1=CN=CC1
product: C#C[C@]1(C#N)C[C@H]2C[C@]1(F)C=N2
reaction energy: -130 ± 4 kJ/mol
barrier: 52 ± 4 kJ/mol

reactant: C#CC(=C)C#N.FC1=CN=CC1
product: C=C(C#N)C1=C[C@]2(F)C=N[C@H]1C2
reaction energy: -192 ± 4 kJ/mol
barrier: 78 ± 4 kJ/mol

reactant: C#CC(=C)C#N.FC1=CN=CC1
product: N#CC1=C=C[C@]2(F)CC=N[C@@H]2C1
reaction energy: -115 ± 4 kJ/mol
barrier: 116 ± 4 kJ/mol

reactant: C#CC(=C)C#N.FC1=CN=CC1
product: C#C[C@H](C#N)C[C@H]1N=CC=C1F
reaction energy: -101 ± 4 kJ/mol
barrier: 126 ± 4 kJ/mol

reactant: C#CC(=C)C#N.FC1=CN=CC1
product: C=C(C#N)C(=C)C1N=CC=C1F
reaction energy: -177 ± 4 kJ/mol
barrier: 130 ± 4 kJ/mol

reactant: F/C=C/OC1CON1
product: C1=NOC1.O=CCF
reaction energy: -11 ± 2 kJ/mol
barrier: 137 ± 2 kJ/mol

reactant: F/C=C/OC1CON1
product: C=O.N=CO/C=C/F
reaction energy: -143 ± 2 kJ/mol
barrier: 163 ± 9 kJ/mol

reactant: F/C=C/OC1CON1
product: C1=CON1.O=CCF
reaction energy: 40 ± 2 kJ/mol
barrier: 193 ± 2 kJ/mol

reactant: F/C=C/OC1CON1
product: C1=NOC1.O/C=C/F
reaction energy: 32 ± 2 kJ/mol
barrier: 222 ± 2 kJ/mol

reactant: F/C=C/OC1CON1
product: C1=CON1.O/C=C/F
reaction energy: 84 ± 2 kJ/mol
barrier: 251 ± 3 kJ/mol

reactant: CN1C=NCN=C1
product: C#N.C=N/C=N/C
reaction energy: 134 ± 2 kJ/mol
barrier: 205 ± 2 kJ/mol

reactant: CN1C=NCN=C1
product: C.c1ncncn1
reaction energy: -33 ± 2 kJ/mol
barrier: 313 ± 2 kJ/mol

reactant: CN1C=NCN=C1
product: CN1[C@H]2N=CN[C@H]21
reaction energy: 85 ± 2 kJ/mol
barrier: 334 ± 2 kJ/mol

reactant: CN1C=NCN=C1
product: CN1C=NC=NC1
reaction energy: 5 ± 2 kJ/mol
barrier: 363 ± 2 kJ/mol

reactant: C#CC(N)(O)O.OC1CCO1
product: C#CC(N)(O)O.O=CCCO
reaction energy: -57 ± 3 kJ/mol
barrier: 84 ± 3 kJ/mol

reactant: BC(O)(F)OC(F)F
product: [OH+]=C(F)[BH2-]OC(F)F
reaction energy: -96 ± 2 kJ/mol
barrier: 7 ± 2 kJ/mol

reactant: BC(O)(F)OC(F)F
product: O/C([BH2-]F)=[O+]\C(F)F
reaction energy: -97 ± 2 kJ/mol
barrier: 9 ± 2 kJ/mol

reactant: BC(O)(F)OC(F)F
product: FC(F)OC1(F)BO1.[H][H]
reaction energy: 51 ± 2 kJ/mol
barrier: 171 ± 2 kJ/mol

reactant: CC(=O)C(=O)F.CN=C=CN=O
product: C/N=C1/C=NOC(F)(C(C)=O)O1
reaction energy: -174 ± 4 kJ/mol
barrier: -1 ± 4 kJ/mol

reactant: C=C(C)C(C)C(BC)=C=O
product: CBC1=C(C)C(C)CC1=O
reaction energy: -72 ± 3 kJ/mol
barrier: 191 ± 3 kJ/mol

reactant: C=C(C)C(C)C(BC)=C=O
product: CB=C=C=O.CC=C(C)C
reaction energy: 86 ± 3 kJ/mol
barrier: 229 ± 3 kJ/mol

reactant: C=C(C)C(C)C(BC)=C=O
product: C=C1CC(=O)[C@H](BC)[C@H]1C
reaction energy: -16 ± 3 kJ/mol
barrier: 321 ± 3 kJ/mol

reactant: CC(=N)N=S.ClC1CCOO1
product: C/C(N)=N/S[C@H]1COO[C@@H]1Cl
reaction energy: -198 ± 9 kJ/mol
barrier: 180 ± 9 kJ/mol

reactant: CB1COC(F)N1
product: C[B-]1(F)COC=[NH+]1
reaction energy: -69 ± 2 kJ/mol
barrier: 134 ± 2 kJ/mol

reactant: CB1COC(F)N1
product: CB1COC=N1.F
reaction energy: 97 ± 2 kJ/mol
barrier: 173 ± 2 kJ/mol

reactant: CB1COC(F)N1
product: CB(CO)/N=C\F
reaction energy: 101 ± 2 kJ/mol
barrier: 351 ± 2 kJ/mol

reactant: CB1COC(F)N1
product: CB=NC(F)OC
reaction energy: 109 ± 2 kJ/mol
barrier: 380 ± 2 kJ/mol

reactant: FC[SiH2]C1=CC2C=C1N2
product: N=C1C=CC=C1[SiH2]CF
reaction energy: -485 ± 9 kJ/mol
barrier: 45 ± 9 kJ/mol